Loss of methane: 10 computed examples (electronic energies, gas phase; products apart, ions in contact; closed-shell steps only; machine-learned potential)

barrier, reaction energy in kcal/mol
C#CCC(=[OH+])OC(C)(C)C>>C.C#CCC(=O)[O+]=C(C)C  56.0 ± 0.4  27.0 ± 0.4
CC(N)(O)/C(O)=C\O>>C.N/C(O)=C(/O)C=O  62.9 ± 0.6  2.5 ± 0.6
C/C=C(\O)C(C)(O)NC>>C.C/C=C(\O)C(=O)NC  73.7 ± 0.7  -9.3 ± 0.6
CC(C)(C)[Si](C)(C#N)ON>>C.CC(C)(C)[Si]1(C#N)NO1  74.2 ± 0.7  31.2 ± 0.7
C/C([O-])=C/C#N>>C.N#CC#C[O-]  79.9 ± 0.4  14.7 ± 0.4
C/C=N\C(C)(CN)N=O>>C.C=C/N=C(\CN)N=O  82.9 ± 2.1  22.4 ± 2.1
C/C=C(\[SiH2]C)N(C)C>>C.C=CC(=[SiH2])N(C)C  85.1 ± 0.6  44.6 ± 0.6
CCC(C)(C)OCN>>C.C=C(CC)OCN  95.6 ± 2.1  16.5 ± 0.6
CC(C)=C([C@H](C)N)[C@H](C)O>>C.C=C=C([C@H](C)N)[C@H](C)O  104.8 ± 2.1  29.3 ± 0.7
CCC(C)(C)C(C)[SiH2]N>>C.C/C=C(\C)C(C)[SiH2]N  111.9 ± 0.6  15.6 ± 0.6